Loss of methanol, calculated barrier and reaction energy (electronic energies, gas phase; products apart, ions in contact; closed-shell steps only; from a machine-learned potential, ±2 kJ/mol)

barrier, reaction energy in kJ/mol
C=CC([O-])(Cc1ccco1)OC | C=C/C([O-])=C/c1ccco1.CO | 77 | -49
CNC(C#N)OC | C/N=C\C#N.CO | 257 | 60
COC(C)(F)C1NN1 | CC(F)=C1NN1.CO | 361 | 162
CON[SiH](O)CO | CO.N=[Si](O)CO | 298 | -18
COCC(C)(OC)C(C)(C)N | C=C(COC)C(C)(C)N.CO | 287 | 73
CONC(C)OC | C/C=N/OC.CO | 229 | 28